Isomers by computed energy, kcal/mol (electronic energies, gas phase; best shapes found; from a machine-learned potential, ±0.6 kcal/mol)

| isomer | energy |
|---|---|
| C[C@@]12C[C@H](N)C[C@@H]1P2F | 0.0 |
| C=C1C[C@H](N)C[C@@H]1PF | 3.9 |
| N[C@H]1C[C@@H]2CP(F)[C@H]2C1 | 9.1 |
| C=C(C)C(CC=N)PF | 17.7 |

| isomer | energy |
|---|---|
| OC(Br)Cc1ccco1 | 0.0 |
| O=CCC1(Br)C=CCO1 | 11.0 |
| O[C@]1(Br)C[C@]12C=CCO2 | 34.5 |

| isomer | energy |
|---|---|
| CC1(F)CCPC1 | 0.0 |
| C=C(C)CCPF | 3.1 |
| CC1(CF)CCP1 | 21.9 |

| isomer | energy |
|---|---|
| CC(Br)c1ccccc1 | 0.0 |
| BrC1CC12C=CCC=C2 | 43.0 |
| CC(Br)C1=C=CC=CC1 | 74.1 |